Calculated reactions (electronic energies, gas phase; reactants and products apart; closed-shell steps only; ±0.7 kcal/mol)

reactant: O=C/C(O)=C(/S)[CH:2]([NH2:1])[Br:3]
product: O=C/C(O)=C(/S)[CH:2]=[NH:1].[BrH:3]
bonds: broken N1-H4, C2-Br3; formed Br3-H4
barrier: 17.0 kcal/mol
reaction energy: +11.5 kcal/mol

reactant: O/C(=C(\S)C(Br)[NH2:1])[CH:2]=[O:3]
product: OC1=C(S)[C@@H](Br)[NH:1][C@H:2]1[OH:3]
bonds: broken N1-H4; formed N1-C2, O3-H4
barrier: 39.2 kcal/mol
reaction energy: -5.4 kcal/mol

reactant: O/C(C=[O:3])=[C:2](\S)C(Br)[NH2:1]
product: O/C(=C/[OH:3])[C@@:2]1(S)[C@@H](Br)[NH:1]1
bonds: broken N1-H4; formed N1-C2, O3-H4
barrier: 49.6 kcal/mol
reaction energy: +31.2 kcal/mol

reactant: BrOC1[CH:3]=N[CH2:4]1.CC1(Cl)C[CH:1]=[N:2]1
product: C[C@@]1(Cl)C[CH2:1][N:2]1[C@H:3]1N=[CH:4][C@H]1OBr
bonds: broken C4-H5; formed C1-H5, N2-C3
barrier: 30.1 kcal/mol
reaction energy: -22.1 kcal/mol

reactant: CC[C@@H]1[C@@H]([SiH3])[C:2](=C=C(C)[OH:3])[CH2:1]1
product: CC[C@H]([C@@H]([SiH3])[C:2]#CC(C)=[O:3])[CH3:1]
bonds: broken C1-C2, O3-H4; formed C1-H4
barrier: 59.3 kcal/mol
reaction energy: -14.5 kcal/mol

reactant: CC[C@H]1CC(=C=[C:1]([CH3:2])[OH:3])[C@@H]1[SiH3]
product: CC[C@H]1CC(=C=[C:1]=[O:3])[C@@H]1[SiH3].[CH4:2]
bonds: broken C1-C2, O3-H4; formed C2-H4
barrier: 93.1 kcal/mol
reaction energy: +12.1 kcal/mol